Lowest calculated barriers found (gas phase, no zero-point energy; reactants and products apart; machine-learned potential)

reaction, reaction energy, barrier (kJ/mol)
F.N#Cc1ccc(CC=O)cc1 >> N#Cc1ccc(CC(O)F)cc1  -54 ± 4  137 ± 4
F.N#Cc1ccc(CC=O)cc1 >> N=C(F)c1ccc(CC=O)cc1  -21 ± 4  195 ± 4
F.N#Cc1ccc(CC=O)cc1 >> N#CC1=CC=C(CC=O)C(F)C1  74 ± 4  260 ± 4
F.N#Cc1ccc(CC=O)cc1 >> N#CC1=C[C@@H](F)[C@H](CC=O)C=C1  96 ± 4  273 ± 4
F.N#Cc1ccc(CC=O)cc1 >> N#C[C@]1(F)C=C[C@H](CC=O)C=C1  118 ± 4  315 ± 4
F.O=CCC1CO1 >> O[C@@H](F)C[C@H]1CO1  -60 ± 2  136 ± 2
F.O=CCC1CO1 >> O=CCC(F)CO  -112 ± 2  177 ± 2
F.O=CCC1CO1 >> CC1CO1.O=CF  -17 ± 2  267 ± 2
CC(=O)P(C)C.F >> CP(C)C(C)(O)F  -30 ± 2  127 ± 2
C#CCC(C)=O.F >> C#CCC(C)(O)F  -43 ± 2  137 ± 2
C#CCC(C)=O.F >> C=C(F)CC(C)=O  -114 ± 2  196 ± 2
C#CCC(C)=O.F >> CC1(O)C/C1=C/F  32 ± 2  208 ± 2
C#CCC(C)=O.F >> CC(=O)C/C=C/F  -99 ± 2  212 ± 2
CC(=O)S(C)(=O)=O.F >> CC(O)(F)S(C)(=O)=O  -47 ± 2  155 ± 2
CC(=O)S(C)(=O)=O.F >> CC(=O)S(=O)O.CF  72 ± 2  333 ± 2
CC(=O)c1ccc(F)cc1.F >> C/C(O)=C1\C=CC(F)=CC1F  102 ± 3  137 ± 3
CC(=O)c1ccc(F)cc1.F >> CC(O)(F)c1ccc(F)cc1  -24 ± 3  139 ± 3
CC(=O)c1ccc(F)cc1.F >> CC(=O)C1=CCC(F)(F)C=C1  49 ± 3  251 ± 3
CC(=O)c1ccc(F)cc1.F >> CC(=O)F.Fc1ccccc1  -3 ± 3  253 ± 3
CC(=O)c1ccc(F)cc1.F >> CC(=O)C1=CC=C(F)CC1F  77 ± 3  254 ± 3
CC(=O)c1ccc(F)cc1.F >> CC(=O)C1=CC=C(F)C(F)C1  82 ± 3  278 ± 3
CC(=O)c1ccc(F)cc1.F >> C.O=C(F)c1ccc(F)cc1  -20 ± 3  278 ± 3
CC(=O)c1ccc(F)cc1.F >> CC(=O)C1=C[C@@H](F)[C@H](F)C=C1  98 ± 3  306 ± 3
O=CCc1ccc(Cl)cc1.S >> OC(S)Cc1ccc(Cl)cc1  -53 ± 3  152 ± 3
O=CCc1ccc(Cl)cc1.S >> O=CC[C@H]1C=C[C@@](S)(Cl)C=C1  66 ± 3  226 ± 3
O=CCc1ccc(Cl)cc1.S >> O=CCC1(S)C=CC(Cl)=CC1  59 ± 3  249 ± 3
O=CCc1ccc(Cl)cc1.S >> O=CC[C@@H]1C=CC(Cl)=C[C@H]1S  53 ± 3  249 ± 3
O=CCc1ccc(Cl)cc1.S >> O=CCC1=CC=C(Cl)C(S)C1  50 ± 3  249 ± 3
O=CCc1ccc(Cl)cc1.S >> O=CCC1=CC=C(Cl)CC1S  37 ± 3  256 ± 3
O=CCc1ccc(Cl)cc1.S >> O=CCC1=CCC(S)(Cl)C=C1  56 ± 3  263 ± 9
O=CCc1ccc(Cl)cc1.S >> O=CCC1=C[C@@H](S)[C@H](Cl)C=C1  52 ± 3  264 ± 3
CC=O.S >> CC(O)S  -49 ± 1  151 ± 1
CC=O.S >> CC(=O)S.[H][H]  18 ± 1  261 ± 1
CC=O.S >> C.O=CS  -18 ± 1  285 ± 1